Loss of hydrogen bromide, calculated barrier and reaction energy (gas phase, electronic energies; products apart; closed-shell steps only; from a machine-learned potential, ±2 kJ/mol)

(barrier, reaction energy; kJ/mol)
C=CCCC(N)(O)Br>>Br.C=CCCC(N)=O  28  -11
C#CCC(N)(O)Br>>Br.C#CCC(N)=O  29  -13
CP([C@@H](O)[SiH3])[C@@](C)(O)Br>>Br.CC(=O)P(C)C(O)[SiH3]  83  42
CO[C@@]1(Br)C=CC[C@H]1O>>Br.COC1=C(O)CC=C1  118  83
CO[C@@]1(Br)C=CC[C@H]1O>>Br.COC1=CC=CC1O  137  94
NCC(N)(O)CBr>>Br.NCC(=O)CN  167  71
N=C(Br)C1(O)CO1>>Br.N#CC(=O)CO  179  -27
CCC(S)OC(=N)Br>>Br.CCC(S)OC#N  181  89
PCC[C@@]1(Br)[C@H]2CC[C@@H]1[SiH2]C2>>Br.PC/C=C1/[C@H]2CC[C@@H]1[SiH2]C2  187  88
CN/C(C)=C(/C)Br>>Br.C=C=C(C)NC  285  144